Calculated reactions, lowest barriers found (electronic energies, gas phase; products apart; closed-shell steps only; machine-learned potential)

reactant: CNS/C(N)=C(/C)O
product: CC(=O)C(N)=S.CN
barrier: 18.6 ± 0.6 kcal/mol
reaction energy: -13.5 ± 0.6 kcal/mol

reactant: CNS/C(N)=C(/C)O
product: C=N.CC(O)C(N)=S
barrier: 38.0 ± 0.6 kcal/mol
reaction energy: -2.0 ± 0.6 kcal/mol

reactant: CNS/C(N)=C(/C)O
product: CC(O)=C=N.CNS
barrier: 62.1 ± 0.6 kcal/mol
reaction energy: +40.7 ± 0.6 kcal/mol

reactant: CC1=NC(=S)CC1Cl
product: CC1=NC(=S)C=C1.Cl
barrier: 55.9 ± 0.7 kcal/mol
reaction energy: +17.9 ± 0.6 kcal/mol

reactant: CC1=NC(=S)CC1Cl
product: CC1=CCC(SCl)=N1
barrier: 62.3 ± 2.1 kcal/mol
reaction energy: +7.2 ± 0.6 kcal/mol

reactant: CC1=NC(=S)CC1Cl
product: CC1=NC(S)=CC1Cl
barrier: 63.1 ± 0.6 kcal/mol
reaction energy: +6.5 ± 0.6 kcal/mol

reactant: CC1=NC(=S)CC1Cl
product: CC1=CCC2(Cl)SN12
barrier: 69.0 ± 2.1 kcal/mol
reaction energy: +25.6 ± 0.6 kcal/mol

reactant: CC1=NC(=S)CC1Cl
product: C=C1NC(=S)CC1Cl
barrier: 70.9 ± 0.6 kcal/mol
reaction energy: -5.9 ± 0.6 kcal/mol

reactant: CC1=NC(=S)CC1Cl
product: CC1=C(Cl)CC(S)=N1
barrier: 71.2 ± 0.6 kcal/mol
reaction energy: +2.1 ± 0.6 kcal/mol